Lowest calculated barriers found (gas phase, electronic energies; products apart; closed-shell steps only; from a machine-learned potential, ±0.6 kcal/mol)

reaction, barrier, reaction energy (kcal/mol)
[SiH3]C1=NOCC1 >> C=C.[O-][N+]#C[SiH3]  50  32
[SiH3]C1=NOCC1 >> CC=O.N#C[SiH3]  60  -25
[SiH3]C1=NOCC1 >> [SiH2]=C1CCON1  61  37
[SiH3]C1=NOCC1 >> C/C=C(/[SiH3])N=O  79  27
[SiH3]C1=NOCC1 >> C=CC([SiH3])N=O  82  28
COCC1=NOCC1 >> C=C1CCON1.C=O  59  25
COCC1=NOCC1 >> COCC1=CC[OH+][N-]1  73  60
COCC1=NOCC1 >> CO/C=C1\CCON1  74  16
COCC1=NOCC1 >> C/C=C(/COC)N=O  79  23
COCC1=NOCC1 >> C=CC(COC)N=O  83  29
N#CCC1=NOCC1 >> N#C/C=C1\CCON1  68  10
N#CCC1=NOCC1 >> N#CCC1=CC[OH+][N-]1  72  57
N#CCC1=NOCC1 >> C/C=C(/CC#N)N=O  79  21
N#CCC1=NOCC1 >> C=CC(CC#N)N=O  85  30
N#CCC1=NOCC1 >> N#CC[C@]12C[C@H]1ON2  98  48
CP(C)C1=NOCC1 >> C=C=NP(C)C.C=O  53  7
CP(C)C1=NOCC1 >> CP(C)N=C=CCO  73  -12
CP(C)C1=NOCC1 >> C/C=C(\N=O)P(C)C  80  24
CP(C)C1=NOCC1 >> C=CC(N=O)P(C)C  82  28
CP(C)C1=NOCC1 >> CP(C)C(=N)CC=O  96  -21
SC1=NOCC1 >> S=C1CCON1  37  0
SC1=NOCC1 >> SC1=CC[OH+][N-]1  71  58
SC1=NOCC1 >> SN1[C]CCO1  78  51
SC1=NOCC1 >> CCON=C=S  81  16
SC1=NOCC1 >> C=CC(S)N=O  85  29
SC1=NOCC1 >> S[C@]12C[C@H]1ON2  95  48
CC(C)(C)C1=NOCC1 >> CC(C)(C)C1=CC[OH+][N-]1  72  59
CC(C)(C)C1=NOCC1 >> C/C=C(\N=O)C(C)(C)C  81  29
CC(C)(C)C1=NOCC1 >> C=CC(N=O)C(C)(C)C  85  30
CC(C)(C)C1=NOCC1 >> CC(C)(C)[N+]#CCC[O-]  86  38
CC(C)(C)C1=NOCC1 >> CC(C)(C)[C@]12C[C@H]1ON2  98  48
ClCC1=NOCC1 >> ClCC1=CC[OH+][N-]1  73  60
ClCC1=NOCC1 >> Cl/C=C1\CCON1  73  16
ClCC1=NOCC1 >> C/C=C(/CCl)N=O  79  23
ClCC1=NOCC1 >> C=CC(CCl)N=O  84  30
c1ccc(CC2=NOCC2)cc1 >> C/C=C(/Cc1ccccc1)N=O  80  22
OCCC1=NOCC1 >> C=C1CCON1.C=O  44  37
OCCC1=NOCC1 >> C=CC1=NOCC1.O  68  9
OCCC1=NOCC1 >> OCCC1=CC[OH+][N-]1  73  56
OCCC1=NOCC1 >> OC/C=C1\CCON1  75  18
OCCC1=NOCC1 >> C/C=C(/CCO)N=O  82  23
OCCC1=NOCC1 >> C=CC(CCO)N=O  84  32
OCCC1=NOCC1 >> C=O.CC1=NOCC1  93  18
OCCC1=NOCC1 >> OCC[C@]12C[C@H]1ON2  98  50
CS(=O)(=O)C1=NOCC1 >> C=S(=O)(O)C1=NOCC1  65  46
CS(=O)(=O)C1=NOCC1 >> CS(=O)(=O)C1=CC[OH+][N-]1  74  58
CS(=O)(=O)C1=NOCC1 >> C=CC(N=O)S(C)(=O)=O  83  28
CS(=O)(=O)C1=NOCC1 >> C#CN=S(C)(=O)O.C=O  95  45
FCC1=NOCC1 >> FCC1=CC[OH+][N-]1  73  59
FCC1=NOCC1 >> F/C=C1\CCON1  75  17
FCC1=NOCC1 >> C/C=C(/CF)N=O  78  22
FCC1=NOCC1 >> C=CC(CF)N=O  83  30
FCC1=NOCC1 >> FC[C@]12C[C@H]1ON2  97  48
C=C(C)C1=NOCC1 >> C=C(C)C1=CC[OH+][N-]1  76  62
C=C(C)C1=NOCC1 >> C=C(C)/C(=C/C)N=O  79  29
C=C(C)C1=NOCC1 >> C=CC(N=O)C(=C)C  86  34